Calculated reaction energies (gas phase, no zero-point energy; reactants and products apart; closed-shell steps only; from a machine-learned potential, ±0.7 kcal/mol)

Start: C#CP(N)CN.Cc1nccn1O
→ C=C(On1ccnc1C)P(N)CN: ΔE -28 kcal/mol

Start: CO[C@H](N)[C@]1(O)O[C@H]1C
→ CO[C@H](N)C(=O)[C@H](C)O: ΔE -15 kcal/mol
→ CO[C@H](N)[C@H](O)C(C)=O: ΔE -17 kcal/mol
→ CO[C@H](N)C(=O)[C@@H](C)O: ΔE -14 kcal/mol
→ C=CC(O)(O)C(N)OC: ΔE -8 kcal/mol
→ CO/C(N)=C(\O)C(C)O: ΔE -4 kcal/mol

Start: CNN(C=O)SC
→ C=S.C[NH2+]/N=C\[O-]: ΔE 31 kcal/mol
→ C=S.CN/N=C\O: ΔE 26 kcal/mol
→ C=N.CS/N=C/O: ΔE 9 kcal/mol
→ C[S+](CN)/N=C/[O-]: ΔE 3 kcal/mol

Start: C#CON(C)C(OC)=C(C)C
→ C/N=C(/OC)C(C)(C)C=C=O: ΔE -81 kcal/mol

Start: CC(C)CCOPF
→ CCC(C)C.O=PF: ΔE -10 kcal/mol
→ C=CC(C)C.OPF: ΔE 15 kcal/mol

Start: C=C1CC1NO.CC(F)(Br)N=O
→ CC(F)(Br)NOCC1=C(NO)C1: ΔE -12 kcal/mol

Start: CO/C(C)=N\C(CO)OC
→ CO[C@H]1CO[C@](C)(OC)N1: ΔE -10 kcal/mol
→ C=O.COC(C)/N=C/CO: ΔE 18 kcal/mol
→ C=O.CO/C=N/C(C)OC: ΔE 18 kcal/mol
→ C=C(NC(CO)OC)OC: ΔE 5 kcal/mol
→ C=C=NC(CO)OC.CO: ΔE 34 kcal/mol
→ CO[C@]1(C)CO[C@@H](CO)N1: ΔE -11 kcal/mol
→ C/C=N/C(CO)OC.C=O: ΔE 20 kcal/mol

Start: C=C(O)NCl.CNCOC=O
→ CNCOC(O)CC(=O)NCl: ΔE -21 kcal/mol
→ CNCOC(O)C/C(O)=N\Cl: ΔE -16 kcal/mol
→ C=C(NCl)OC(O)OCNC: ΔE 4 kcal/mol
→ C=C(O)N(Cl)C=O.CNCO: ΔE 11 kcal/mol
→ CN(COC=O)C(C)(O)NCl: ΔE -19 kcal/mol